Easiest reactions found, calculated (gas phase, electronic energies; products apart; machine-learned potential)

# C=CC(CC)P(C)O
- C/C=C/CC.CP=O: Ea = 25 ± 1 kcal/mol; ΔE +20 ± 1 kcal/mol
- C/C=C/P(C)O.C=C: Ea = 60 ± 1 kcal/mol; ΔE +24 ± 1 kcal/mol

* * *

# C[C@H](O)C1=CCN[C@H]1N=O
- CC(O)C1=CCN=C1.N=O: Ea = 36 ± 2 kcal/mol; ΔE +18 ± 2 kcal/mol
- CC=O.O=NC1C=CCN1: Ea = 92 ± 1 kcal/mol; ΔE +16 ± 1 kcal/mol

* * *

# CC[C@H](C)[C@]1(C)ONC=NS1
- CCC(C)C(C)=O.N=CN=S: Ea = 26 ± 2 kcal/mol; ΔE +4 ± 2 kcal/mol
- CC[C@H](C)[C@]1(C)ON[C]NS1: Ea = 68 ± 1 kcal/mol; ΔE +22 ± 1 kcal/mol

* * *

# CC(CN=N)N1CCO1
- C=NC(C)CN=N.C=O: Ea = 36 ± 2 kcal/mol; ΔE -22 ± 1 kcal/mol
- CC(/C=N/N)N1CCO1: Ea = 69 ± 1 kcal/mol; ΔE -4 ± 1 kcal/mol